Computed reactions, easiest found (gas phase, no zero-point energy; products apart; closed-shell steps only; from a machine-learned potential)

CC[SiH]1CC1

| product | barrier (kcal/mol) | reaction energy (kcal/mol) | kind |
|---|---|---|---|
| C=C[SiH2]CC | 63.0 ± 0.4 | -7.8 ± 0.4 |  |
| C=[Si](C)CC | 66.2 ± 2.1 | -1.2 ± 0.3 |  |
| C/C=[SiH]\CC | 68.0 ± 0.4 | 10.9 ± 0.3 |  |
| C1C[SiH2]1.C=C | 80.4 ± 0.4 | 33.4 ± 0.3 | loss of ethylene |
| CC=[Si]1CC1.[H][H] | 95.6 ± 0.4 | 64.4 ± 0.3 | loss of hydrogen |

O/C(=C\C[SiH3])C1(F)CNN1

| product | barrier (kcal/mol) | reaction energy (kcal/mol) | kind |
|---|---|---|---|
| F.[O-]/C(=C\C[SiH3])C1=[NH+]NC1 | 24.4 ± 0.7 | 33.6 ± 0.7 | loss of hydrogen fluoride |
| OC1=C(F)NNCC1C[SiH3] | 60.1 ± 2.1 | -11.0 ± 0.7 | [1,3] shift of a group |
| O[C@@]1(CC[SiH3])N2C[C@@]1(F)N2 | 83.1 ± 0.7 | 25.6 ± 0.7 |  |

OC(O)(CC1CC1)OC(F)(F)F

| product | barrier (kcal/mol) | reaction energy (kcal/mol) | kind |
|---|---|---|---|
| O=C(O)CC1CC1.OC(F)(F)F | 29.7 ± 0.8 | -4.5 ± 0.8 |  |
| O.O=C(CC1CC1)OC(F)(F)F | 43.5 ± 0.9 | 2.8 ± 0.8 | loss of water |
| CC/C=C/C(O)(O)OC(F)(F)F | 80.7 ± 0.8 | -4.3 ± 0.8 |  |
| CC1CC1.O=C(O)OC(F)(F)F | 88.0 ± 0.8 | 2.5 ± 0.8 |  |

CC(=O)OC(O)(O)CN(C)C

| product | barrier (kcal/mol) | reaction energy (kcal/mol) | kind |
|---|---|---|---|
| CC(=O)O.CN(C)CC(=O)O | 16.0 ± 0.8 | -1.0 ± 0.8 | loss of acetic acid |
| CC(=O)O.CN(C)C=C(O)O | 34.4 ± 0.8 | 21.1 ± 0.8 | loss of acetic acid |
| CC(=O)OC(=O)CN(C)C.O | 49.7 ± 0.8 | 10.1 ± 0.8 | loss of water |
| C=C(O)OC(O)(O)CN(C)C | 76.8 ± 0.8 | 26.6 ± 0.8 | [1,3] hydrogen shift |